Calculated reactions (gas phase, electronic energies; relative to separate molecules; closed-shell steps only; machine-learned potential)

# CCC(C)(CN)P(N)N
1. C=C(C)CC.NP(N)N; Ea = 71.7 ± 0.6 kcal/mol
2. CCC(C)CN.N=PN; Ea = 77.4 ± 0.6 kcal/mol

* * *

# CC12ON1/C2=C/O
1. CC(=O)N=C=CO; Ea = 0.5 ± 0.5 kcal/mol
2. CC(=O)C(O)C#N; Ea = 1.9 ± 0.5 kcal/mol

* * *

# CN/C(=N/P)C(C)(C)Cl
1. C=C(C)/C(=N\P)NC.Cl; Ea = 45.9 ± 0.6 kcal/mol
2. CNC(N=P)=C(C)C.Cl; Ea = 47.6 ± 2.1 kcal/mol
3. CNC(N=P)C(C)(C)Cl; Ea = 61.3 ± 0.6 kcal/mol
4. CC(C)Cl.CN=C=NP; Ea = 89.3 ± 0.7 kcal/mol

* * *

# CCOC(N)=S.CCSSCC
1. CC[NH2+]C([S-])(OCC)SSCC; Ea = 86.6 ± 0.8 kcal/mol
2. CCO.CCSSC(C)C(N)=S; Ea = 87.3 ± 0.9 kcal/mol

* * *

# CBOC(N)C(C)=O
1. CBO.CC(=O)C=N; Ea = 50.4 ± 0.6 kcal/mol
2. CBO[C@@H]1N[C@@]1(C)O; Ea = 63.8 ± 0.6 kcal/mol
3. C=C(O)C(N)OBC; Ea = 70.6 ± 0.6 kcal/mol
4. CBO/C(N)=C(\C)O; Ea = 73.5 ± 0.6 kcal/mol

* * *

# C=C(OCC)C(C)(N)Cl
1. C=C(OCC)C(C)=N.Cl; Ea = 23.0 ± 0.6 kcal/mol
2. C=C.CC(=O)C(C)(N)Cl; Ea = 54.4 ± 0.6 kcal/mol
3. C=C.C=C(O)C(C)(N)Cl; Ea = 75.1 ± 0.6 kcal/mol

* * *

# CNC1=NC(Cl)=CNC1
1. C/N=C1\CNC=C(Cl)N1; Ea = 48.6 ± 0.6 kcal/mol
2. CNC1CN=CC(Cl)=N1; Ea = 54.6 ± 0.6 kcal/mol
3. CNC1=CNCC(Cl)=N1; Ea = 54.8 ± 0.6 kcal/mol
4. C=C(/N=C(/Cl)C=N)NC; Ea = 63.1 ± 2.1 kcal/mol
5. C/N=C1\CNCC(Cl)=N1; Ea = 67.0 ± 0.6 kcal/mol
6. CN[C@@]12CN=C[C@]1(Cl)N2; Ea = 71.3 ± 0.7 kcal/mol

* * *

# C=C=CC[SiH2]N
1. C=CC=C.N=[SiH2]; Ea = 50.9 ± 0.4 kcal/mol
2. [C-]1=CC[SiH2][NH2+]C1; Ea = 59.5 ± 0.5 kcal/mol
3. C#CC.C=[SiH]N; Ea = 66.2 ± 0.4 kcal/mol
4. N[SiH2]CC1=CC1; Ea = 68.0 ± 1.1 kcal/mol

* * *

# C#C[C@@](C)(CC)[C@@]1(C)CO1
1. C#C[C@@](C)(CC)[C@H](C)C=O; Ea = 59.8 ± 2.0 kcal/mol
2. C#CC(C)(CC)C(=C)CO; Ea = 61.6 ± 0.4 kcal/mol
3. C#C[C@@](C)(CC)[C@@]1(C)[CH-][OH+]1; Ea = 75.5 ± 0.4 kcal/mol

* * *

# CC(N)C1=CCCN=C1
1. CC(N)C1=CN=CCC1; Ea = 46.1 ± 0.6 kcal/mol
2. C=C/C(=C\N=C)C(C)N; Ea = 46.9 ± 0.6 kcal/mol
3. CC(N)C1=CCC=[NH+][CH-]1; Ea = 66.5 ± 0.6 kcal/mol
4. C[C@@H]1N[C@]12C=NCCC2; Ea = 76.8 ± 0.6 kcal/mol
5. C1=CCCNC=1.CC=N; Ea = 83.1 ± 0.7 kcal/mol

* * *

# C#CC(C#N)C=O
1. C=C=CC#N.[C-]#[O+]; Ea = 39.6 ± 0.5 kcal/mol
2. C#CC=C=N.[C-]#[O+]; Ea = 47.5 ± 0.5 kcal/mol
3. N#CC=C=CC=O; Ea = 49.3 ± 0.6 kcal/mol
4. N#Cc1ccoc1; Ea = 55.0 ± 0.5 kcal/mol
5. C#C/C(C#N)=C/O; Ea = 60.9 ± 0.5 kcal/mol
6. C#C/C(C#N)=C\O; Ea = 61.4 ± 0.5 kcal/mol
7. N#CC1=C=COC1; Ea = 62.8 ± 0.5 kcal/mol
8. N#CC1(C=O)C=C1; Ea = 63.2 ± 0.5 kcal/mol
9. N#CC1C=C=CO1; Ea = 73.7 ± 0.5 kcal/mol

* * *

# C=C1B[C@@]1(O)[C@](C)(N)CS
1. C=C1[BH-]2[OH+]C21C(C)(N)CS; Ea = 4.6 ± 0.7 kcal/mol